Computed reactions and their energies (electronic energies, gas phase; products apart; closed-shell steps only; from a machine-learned potential)

BO/C=C(/OC)C(Br)OC
* BOC/C(=C/Br)OC.C=O, ΔE 11.0 ± 0.7 kcal/mol
* BO/C=C(/OC)C(=O)Br.C, ΔE -6.9 ± 0.7 kcal/mol
C=NC(P)(N=S)ON
* NOC1=NCSN1P, ΔE -45.0 ± 2.1 kcal/mol
* C#N.NO/C(P)=N/S, ΔE -20.6 ± 2.1 kcal/mol
* C#N.NO/C(P)=N\S, ΔE -21.6 ± 2.1 kcal/mol
* C=NC1(P)NSNO1, ΔE -22.4 ± 2.1 kcal/mol
COC(C)CN[SiH2]S
* COC(C)C[NH2+][SiH2][S-], ΔE 6.2 ± 0.6 kcal/mol
* C.C[C@H]1CN[Si@H](S)O1, ΔE -40.2 ± 0.6 kcal/mol
* C=CCN[SiH2]S.CO, ΔE 20.5 ± 0.6 kcal/mol
* CO[C@H]1CN[Si@@H](S)C1.[H][H], ΔE 11.8 ± 0.6 kcal/mol
* C/C=C/N[SiH2]S.CO, ΔE 13.9 ± 0.6 kcal/mol
* CO[C-](C)C[NH2+][SiH2]S, ΔE 79.5 ± 0.6 kcal/mol
* CC(O)CN(C)[SiH2]S, ΔE -5.6 ± 0.6 kcal/mol
* CCC(N[SiH2]S)OC, ΔE -5.0 ± 0.6 kcal/mol